Calculated relative energies of isomers, kcal/mol (gas phase, electronic energies; best shapes found; from a machine-learned potential, ±0.6 kcal/mol)

isomer,energy
COC(CC=O)CCC(C)=O,0
COC(CC=O)C/C=C(/C)O,7
COC(/C=C\O)CCC(C)=O,8
C=C(O)CCC(CC=O)OC,12

isomer,energy
N/C(F)=C\CNC=O,0
N=C(F)CC/N=C\O,4
N/C(F)=C\C/N=C/O,16

isomer,energy
O=CC1(F)CCC(=O)SS1,0
O=CC1(F)CC=C(O)SS1,17
O[C@H]1[C@@]2(F)C=C[C@]1(O)SS2,17
O[C@@]12C=C[C@@](F)(CO1)SS2,19
C=CC(=O)SS/C(F)=C\O,21
O=C/C(F)=C/C=C(/O)SS,24
O=C/C(F)=C\C=C(\O)SS,26
O=C=CCC(F)(C=O)SS,26

isomer,energy
CC[C@@H]1[C@@H](C)N=C(Cl)[C@]1(F)Cl,0
CCC1=C(F)C(Cl)(Cl)NC1C,9
C=C/C(CC)=C(/F)C(N)(Cl)Cl,26

isomer,energy
C[C@@]1(Cl)S[C@@]12N=NCPN2,0
CC(=S)C1(Cl)N=NCPN1,2
C[C@@]1(S)N2N=CPN[C@@]21Cl,10
C/C(S)=C(Cl)/N=N\CP=N,23

isomer,energy
C[C@@H]1CC(=O)C[C@H]1C,0
C[C@@H]1CC(=O)C[C@@H]1C,1
CC1=C(C)CC(O)C1,12
C=C1C[C@@H](O)C[C@@H]1C,17
CC1C=COC1(C)C,17
C=C1C[C@@H](O)C[C@H]1C,17
C[C@@H]1C=COC[C@@H]1C,19
C=C(C)C(C)(C)C=O,22
C=C(C)C(C)CC=O,23
C=C1COCCC1C,25
C=COC/C(C)=C/C,40

isomer,energy
C=N/C(F)=C\CN,0
CN1NCC=C1F,15
C[N+]1=NCC[C-]1F,28

isomer,energy
CNC1=CC(Cl)=C(C)CC1,0
C/N=C1\CCC(C)=C(Cl)C1,2
C=C(C)/C(Cl)=C\C(C)=N\C,25

isomer,energy
CS(=O)(=O)CC(CC=O)S(C)(=O)=O,0
CS(=O)(=O)CC(CC=O)=S(C)(=O)O,38
C=S(=O)(O)C(CC=O)CS(C)(=O)=O,47

isomer,energy
C[C@H](C#CO)[Si@@](N)(O)Br,0
C[C@@](Br)(C=C=O)[Si@H](N)O,5
C[C@@]1(Br)/C(=C/O)[Si@@]1(N)O,28
C[C@@](Br)(C#CO)[Si@H](N)O,37